Isomers by computed energy, kcal/mol (electronic energies, gas phase; best shapes found)

CCC(=O)/C(S)=C(/C)O  0.0
CC/C(O)=C(\S)C(C)=O  0.1 ± 0.6
CCC(=O)C(=S)C(C)O  14.2 ± 0.6
CC/C(O)=C1\SOC1C  45.9 ± 0.6

CC(C)=C1COCN=C1N  0.0
CC(C)=C1COCNC1=N  2.0 ± 0.7
C=NC(N)C(C=O)=C(C)C  14.8 ± 0.7

CC1=CCC1=C=O  0.0
C=CC(C)=C=C=O  1.4 ± 0.3
C[C@]12C=C[C@H]1C2=O  22.6 ± 0.3
CC1=CC=C1C=O  26.7 ± 0.3
C=C=CCC#CO  36.8 ± 0.3

C/N=C/C(S)=C/PC  0.0
CP/C=C/C=[N+](/C)[S-]  14.0 ± 0.6
CP/C=C\C=[N+](\C)[S-]  14.5 ± 0.6
CPC=C=CN(C)S  32.8 ± 0.6

C=NCN(C)[SiH2]C  0.0
C=NCNC[SiH2]C  14.1 ± 0.5
C[SiH2]CN1CN1C  40.5 ± 0.5

CN(B=O)CC(=O)N=S  0.0
CN1CB1OSN=C=O  12.8 ± 2.1
CN1CB1OC(=O)N=S  22.9 ± 2.1
C=NCBOC(=O)N=S  28.9 ± 2.1
CN1CB1OC12N=S1O2  34.2 ± 2.1

C[C@H]1NC[C@@H](N)O1  0.0
C/C=N/CC(N)O  4.9 ± 0.5
CC(N)NCC=O  8.0 ± 0.5
CC(O)NCC=N  8.5 ± 0.5
CC(O)N/C=C/N  11.6 ± 0.5
C=COC(N)CN  16.4 ± 0.5

C[C@H]1CCC[C@@H](Cl)[C@H]1N=C=S  0.0
C[C@H]1CC[C@H]2C(S)=N[C@@H]1[C@@H]2Cl  5.5 ± 0.8
C/C=C/CCC(Cl)/C=N\C=S  43.2 ± 0.8
C=CCCCC(Cl)/C=N/C=S  44.5 ± 0.8
C=CCCCC(Cl)/C=N\C=S  45.0 ± 0.8

C/C=C(/N)C1CNCNO1  0.0
C=NC[C@H]([O-])C(=[NH2+])[C@@H](C)N  9.6 ± 0.7
C=NCC(ON)/C(N)=C\C  14.2 ± 0.7
C=NC[C@H]1ON[C@@]1(N)CC  16.3 ± 0.7

C=CC1=CN=NC1(O)Cl  0.0
C=CC1=C(Cl)N=NC1O  2.6 ± 0.6
C=CC1N=NC(Cl)=C1O  4.2 ± 0.6
C=CC1(O)C=NN=C1Cl  5.6 ± 0.6
C=CC1(Cl)N=NC=C1O  5.7 ± 0.6
O[C@@]12[C@H]3C[C@]1(Cl)N=N[C@H]32  19.6 ± 0.6
O[C@]12[C@@H]3C[C@H]1[C@@]2(Cl)N=N3  23.0 ± 0.6